Lowest calculated barriers found (gas phase, electronic energies; products apart; closed-shell steps only; ±4 kJ/mol)

CN(CCF)C(=O)COC(F)(F)F
* C/N=C(/O)COC(F)(F)F.C=CF, Ea = 286 kJ/mol, ΔE = 133 kJ/mol
* C/N=C(\O)COC(F)(F)F.C=CF, Ea = 314 kJ/mol, ΔE = 136 kJ/mol
* CN(CCF)C(=O)CF.O=C(F)F, Ea = 342 kJ/mol, ΔE = 44 kJ/mol
* C=NCCF.O=CCOC(F)(F)F, Ea = 381 kJ/mol, ΔE = 156 kJ/mol
* CC(F)N(C)C(=O)COC(F)(F)F, Ea = 439 kJ/mol, ΔE = -28 kJ/mol
* C=NC.O=C(CF)COC(F)(F)F, Ea = 445 kJ/mol, ΔE = 151 kJ/mol